Calculated reaction path (gas phase, no zero-point energy; ±1.6 kJ/mol)

CC1CC(=O)C1=C=C=O → C=CCC(=O)C#CC=O

15
reactant, positions in Å
C 0.89 -1.11 -0.83
C -0.39 -0.50 -0.30
C -0.90 -0.97 1.09
C -0.92 0.50 1.54
O -1.30 1.08 2.51
C -0.27 0.93 0.24
C 0.29 2.06 -0.18
C 0.94 2.56 -1.19
O 1.53 3.21 -1.96
H 0.73 -2.15 -1.13
H 1.24 -0.56 -1.70
H 1.67 -1.09 -0.07
H -1.18 -0.55 -1.05
H -0.17 -1.55 1.65
H -1.87 -1.47 1.12

15
transition state, 202 kJ/mol above the reactant
C 0.65 -0.97 -0.97
C -0.51 -0.69 -0.24
C -0.70 -0.89 1.26
C -1.15 0.54 1.52
O -1.88 1.03 2.34
C -0.48 1.14 0.33
C 0.34 1.97 -0.17
C 1.28 1.66 -1.21
O 2.12 2.20 -1.84
H 0.57 -1.29 -2.00
H 1.09 0.41 -1.34
H 1.55 -1.30 -0.45
H -1.44 -0.70 -0.80
H 0.26 -1.06 1.76
H -1.41 -1.65 1.55

15
product, 21 kJ/mol relative to the reactant
C 0.19 -2.22 -0.63
C -0.84 -1.66 0.01
C -0.70 -0.82 1.25
C -1.08 0.61 0.95
O -2.12 1.11 1.30
C -0.10 1.37 0.18
C 0.73 1.99 -0.44
C 1.70 2.71 -1.25
O 2.61 3.36 -0.78
H 0.04 -2.81 -1.52
H 1.55 2.63 -2.33
H 1.20 -2.11 -0.26
H -1.85 -1.78 -0.37
H 0.34 -0.85 1.60
H -1.36 -1.17 2.04

Bond lengths, start to saddle to product (Å; atoms in order): C1–H11 1.09, 1.50, 5.31; C2–C6 1.53, 1.92, 3.12; C8–H11 3.18, 1.27, 1.10